Computed reactant, transition state and product (gas phase, electronic energies; ±0.7 kcal/mol)

FC(CBr)c1ccccc1 → Br/C=C/c1ccccc1.F (loss of hydrogen fluoride)

18
reactant, positions in Å
C -1.8 -1.6 -0.2
C -1.7 -0.1 -0.4
F -2.0 0.2 -1.7
Br -3.7 -2.2 -0.4
C -0.3 0.3 -0.1
C 0.0 0.7 1.2
C 1.4 1.1 1.5
C 2.3 1.0 0.6
C 2.0 0.6 -0.7
C 0.7 0.3 -1.1
H -1.3 -2.1 -1.0
H -1.5 -1.9 0.7
H -2.4 0.4 0.3
H -0.7 0.8 2.0
H 1.6 1.4 2.5
H 3.4 1.3 0.8
H 2.8 0.6 -1.5
H 0.4 -0.0 -2.1

18
transition state, 62.4 kcal/mol above the reactant
C 2.3 -0.2 1.2
C 1.6 0.2 0.0
F 1.7 2.0 0.7
Br 4.1 -0.7 0.9
C 0.2 0.0 -0.2
C -0.4 -0.0 -1.5
C -1.7 -0.2 -1.7
C -2.6 -0.3 -0.6
C -2.1 -0.3 0.7
C -0.7 -0.1 0.9
H 2.2 1.0 1.4
H 1.8 -0.9 1.9
H 2.2 0.5 -0.9
H 0.3 0.1 -2.3
H -2.1 -0.3 -2.7
H -3.6 -0.5 -0.8
H -2.7 -0.3 1.5
H -0.3 0.0 1.9

18
product, 8.9 kcal/mol relative to the reactant
C 2.3 -0.5 1.0
C 1.7 -0.2 -0.1
F 1.6 2.6 1.6
Br 4.2 -0.4 1.1
C 0.2 -0.2 -0.2
C -0.3 -0.2 -1.5
C -1.7 -0.2 -1.7
C -2.6 -0.3 -0.6
C -2.0 -0.3 0.7
C -0.7 -0.3 0.9
H 1.8 1.8 1.2
H 1.9 -0.7 1.9
H 2.2 0.1 -1.0
H 0.3 -0.1 -2.4
H -2.1 -0.2 -2.7
H -3.6 -0.3 -0.8
H -2.7 -0.3 1.5
H -0.3 -0.2 1.9

Bond lengths, start to saddle to product (Å; atoms in order): C1–H11 1.09, 1.29, 2.31; C2–F3 1.39, 1.99, 3.24; F3–H11 2.56, 1.30, 0.92